Computed reactant, transition state and product (gas phase, no zero-point energy; ±3 kJ/mol)

C[N+]1(C)CC[B-](O)(O)O1 → C=C.CN(C)OB(O)O (retro-[3+2] cycloaddition)

Start (Å)
C 0.5 -0.6 -1.7
N 0.5 0.2 -0.5
C 1.6 1.2 -0.7
O 0.9 -0.6 0.6
C -0.8 0.9 -0.3
C -1.1 0.7 1.2
B -0.5 -0.8 1.4
O -1.1 -1.8 0.6
O -0.2 -1.1 2.7
H 1.5 -1.1 -1.9
H 0.2 -0.0 -2.6
H -0.2 -1.4 -1.5
H 2.6 0.7 -0.7
H 1.5 1.8 -1.6
H 1.6 1.9 0.2
H -1.5 0.4 -0.9
H -0.7 1.9 -0.6
H -0.7 1.4 1.8
H -2.2 0.7 1.3
H -1.9 -2.1 1.1
H 0.1 -2.0 2.8

Saddle point (Å), 93 kJ/mol above the start
C 0.5 -0.8 -1.7
N 0.7 0.2 -0.6
C 1.7 1.2 -0.8
O 0.9 -0.4 0.6
C -1.1 1.2 -0.1
C -1.4 0.8 1.2
B -0.3 -0.9 1.3
O -1.0 -1.8 0.6
O -0.1 -1.1 2.6
H 1.5 -1.3 -1.8
H 0.3 -0.2 -2.6
H -0.2 -1.5 -1.5
H 2.7 0.6 -0.9
H 1.5 1.7 -1.7
H 1.8 1.8 0.0
H -1.7 0.8 -0.9
H -0.6 2.2 -0.3
H -1.0 1.4 2.0
H -2.3 0.3 1.4
H -1.8 -2.1 1.1
H -0.2 -1.9 2.9

Product (Å), -13 kJ/mol from the start
C 0.9 -1.3 -2.0
N 0.7 -0.2 -1.1
C 1.6 0.8 -1.3
O 1.1 -0.7 0.2
C -1.2 2.0 0.9
C -2.0 1.7 1.9
B 0.0 -1.2 1.0
O -1.2 -1.4 0.4
O 0.4 -1.6 2.2
H 1.9 -1.7 -2.0
H 0.7 -1.0 -3.0
H 0.2 -2.1 -1.8
H 2.7 0.5 -1.3
H 1.4 1.2 -2.3
H 1.5 1.6 -0.6
H -1.0 1.3 0.0
H -0.6 2.9 0.9
H -2.2 2.4 2.7
H -2.6 0.8 1.8
H -1.8 -1.8 1.0
H -0.3 -2.0 2.8

Bond lengths, start to saddle to product (Å; atoms in order): N2–C5 1.54, 2.11, 3.50; C6–B7 1.63, 2.01, 3.70